Isomers by computed energy, kJ/mol (electronic energies, gas phase; best shapes found; machine-learned potential)

| isomer | energy |
|---|---|
| CC1=CCC(C=O)=C1 | 0 |
| C=CC(C)C#CC=O | 182 ± 1 |
| C[C@@H]1C(=C=C=O)[C@H]1C | 232 ± 1 |
| C=C1C(=C=CO)C1C | 312 ± 1 |

---

| isomer | energy |
|---|---|
| O=C1OCC=C1C/N=C/O | 0 |
| O=C=C(/C=C\O)CNC=O | 86 ± 3 |
| O=C/C=C(\C=O)C/N=C/O | 108 ± 3 |
| O=C=C(/C=C\O)C/N=C/O | 140 ± 3 |

---

| isomer | energy |
|---|---|
| CNCC(O)B(O)O | 0 |
| C[NH+](C)[B-](O)(O)C=O | 33 ± 2 |
| C[NH+](C)[B-]1(O)OC1O | 129 ± 2 |

---

| isomer | energy |
|---|---|
| CC(=O)N(C)CC#N | 0 |
| C=C(O)N(C)CC#N | 99 ± 2 |
| CN1[C@@H](C#N)[C@]1(C)O | 126 ± 2 |
| CN1C=C=NC1(C)O | 301 ± 2 |